Computed reactions, easiest found (gas phase, no zero-point energy; reactants and products apart)

**C/C=C/C=O.C=CC=C**
→ C[C@@H]1CC=CC[C@H]1C=O: activation energy 21.9 ± 0.4 kcal/mol   energy change -39.2 ± 0.4 kcal/mol
→ C=C[C@@H](C=O)[C@@H](C)C=C: activation energy 36.1 ± 0.4 kcal/mol   energy change -14.2 ± 0.4 kcal/mol
→ C/C=C\C/C(C=O)=C\C: activation energy 39.4 ± 2.0 kcal/mol   energy change -23.9 ± 0.4 kcal/mol
→ C=C=CCC(C=O)CC: activation energy 46.0 ± 0.4 kcal/mol   energy change -5.6 ± 0.4 kcal/mol

**O=C/C=C/C(F)(F)F.c1cc[nH]c1**
→ O=C[C@@H]1[C@@H](C(F)(F)F)[C@@H]2C=C[C@H]1N2: activation energy 15.8 ± 0.9 kcal/mol   energy change -5.7 ± 0.9 kcal/mol
→ FC(F)(F)[C@@H]1C=CO[C@@H]2NC=C[C@H]12: activation energy 23.7 ± 0.9 kcal/mol   energy change -9.4 ± 0.9 kcal/mol
→ FC(F)(F)[C@@H]1C=CO[C@H]2NC=C[C@H]21: activation energy 25.9 ± 0.9 kcal/mol   energy change -11.1 ± 0.9 kcal/mol
→ O/C=C\C(c1cc[nH]c1)C(F)(F)F: activation energy 31.5 ± 0.9 kcal/mol   energy change -20.6 ± 0.9 kcal/mol
→ O[C@@H](/C=C/C(F)(F)F)[C@H]1C=CN=C1: activation energy 36.9 ± 0.9 kcal/mol   energy change 2.9 ± 0.9 kcal/mol
→ O=C=C[C@@H]([C@@H]1C=CNC1)C(F)(F)F: activation energy 48.2 ± 0.9 kcal/mol   energy change -0.8 ± 0.9 kcal/mol
→ O=CCC(n1cccc1)C(F)(F)F: activation energy 49.9 ± 0.9 kcal/mol   energy change -19.6 ± 0.9 kcal/mol

**NCN.P**
→ C=N.N.P: activation energy 45.6 ± 0.3 kcal/mol   energy change 15.6 ± 0.3 kcal/mol
→ NCNP.[H][H]: activation energy 64.9 ± 0.3 kcal/mol   energy change 8.9 ± 0.3 kcal/mol